Calculated barriers (gas phase, no zero-point energy; closed-shell steps only)

# C=C1O[C@@H]2C[C@](C)(O1)[C@H]2N
1. CC(=O)O[C@@H]1C=C(C)[C@H]1N; Ea = 54 ± 1 kcal/mol
2. CC(=O)O[C@@]1(C)C=C[C@@H]1N; Ea = 56 ± 1 kcal/mol
3. CC(=O)OC1(C)CC=C1N; Ea = 57 ± 1 kcal/mol
4. C#CO[C@@]1(C)C[C@@H](O)[C@@H]1N; Ea = 88 ± 1 kcal/mol

---

# CNOCC(=O)O
1. C=C(O)O.CN=O; Ea = 53 ± 1 kcal/mol
2. CN.O=CC(=O)O; Ea = 54 ± 1 kcal/mol  (loss of methylamine)
3. C=N.O=C(O)CO; Ea = 59 ± 1 kcal/mol
4. CNOC=C(O)O; Ea = 78 ± 1 kcal/mol  ([1,3] hydrogen shift)

---

# CNC(C)OC#CN
1. C/C=N\C.NC=C=O; Ea = 19 ± 1 kcal/mol
2. CC(N)=C=O.CC=N; Ea = 65 ± 2 kcal/mol